Loss of hydrogen fluoride, calculated (gas phase, no zero-point energy; products apart; closed-shell steps only; machine-learned potential)

(reaction energy, barrier; kcal/mol)
FO[C@H](S)N1[C@@H]2O[C@@]21S → F.O=C(S)N1[C@@H]2O[C@@]21S: -86.5 ± 0.6, 39.1 ± 2.2
C=NC(=S)[C@H](Br)[C@@](C)(N)F → C=NC(=S)/C(Br)=C(\C)N.F: +10.1 ± 0.7, 39.9 ± 0.7
CCN(O)CC(C)(O)F → CCN(O)CC(C)=O.F: +11.5 ± 0.6, 45.6 ± 0.6
CC[C@](C)(F)[C@H](OC)SN → C/C=C(\C)C(OC)SN.F: +15.9 ± 0.7, 63.6 ± 0.7
[BH3-]O/C(CC(F)F)=[O+]\C → F.[BH3-]OC(/C=C/F)=[O+]\C: +19.9 ± 0.6, 69.4 ± 0.6
O=C[C@H]1C[C@H](F)[C@H]1F → F.O=C[C@H]1C=C[C@H]1F: +19.7 ± 0.6, 71.3 ± 0.6
N=CC(O)C#CCF → C=C=C=C(O)C=N.F: +5.1 ± 0.6, 72.0 ± 0.6
FC/C=C\Cl → C=C=CCl.F: +24.6 ± 0.3, 75.0 ± 0.4
C/C(O)=N\F → F.OC1=NC1: +3.4 ± 0.3, 76.3 ± 2.0
FC1CNC1=S → F.S=C1C=CN1: +31.2 ± 0.4, 79.7 ± 0.5